Retro-[2+2] cycloaddition: 6 computed examples (electronic energies, gas phase; products apart; closed-shell steps only; machine-learned potential)

(reaction energy, barrier; kJ/mol)
O[C@@H]1CN2CCO[C@H]12 | C1=NCCO1.C=CO | 12 ± 2 | 249 ± 9
CNC1(C)OCP1 | C=P.CNC(C)=O | -39 ± 2 | 124 ± 2
FCC1=NCN1 | C=N.N#CCF | 11 ± 2 | 207 ± 9
CC1(C/C(=N\O)OO)CCC1 | C=C.C=C(C)C/C(=N\O)OO | 95 ± 3 | 281 ± 9
CSC1(C)CC(=O)O1 | C=C(C)SC.O=C=O | -50 ± 2 | 116 ± 2
O=C1CSCC[C@@]12CO[C@H]2Cl | C=O.O=C1CSCC/C1=C/Cl | 78 ± 3 | 283 ± 9